Lowest calculated barriers found (gas phase, electronic energies; products apart; ±0.6 kcal/mol)

# NC(=S)CC(F)(F)F
→ N=C(S)CC(F)(F)F: Ea = 39.8 kcal/mol; reaction energy +11.9 kcal/mol  ([1,3] hydrogen shift)
→ F.NC(=S)C=C(F)F: Ea = 71.4 kcal/mol; reaction energy +30.9 kcal/mol  (loss of hydrogen fluoride)
→ C=C(F)F.F.N=C=S: Ea = 76.9 kcal/mol; reaction energy +45.3 kcal/mol
→ C=C(F)F.NC(F)=S: Ea = 86.8 kcal/mol; reaction energy +37.4 kcal/mol
→ CC(F)(F)F.N=C=S: Ea = 91.0 kcal/mol; reaction energy +11.7 kcal/mol